Calculated relative energies of isomers, kcal/mol (gas phase, electronic energies; best shapes found; from a machine-learned potential, ±0.5 kcal/mol)

C=C=C(Br)C(C)=S < C=C1S/C1=C(\C)Br ≈ C=C1S/C1=C(/C)Br < C=C=C1SC1(C)Br
0, 1, 1, 10